Lowest calculated barriers found (electronic energies, gas phase; products apart; closed-shell steps only)

reaction, barrier, reaction energy (kJ/mol)
O=CCC(CC1CCC1)c1ccco1 >> CCC[C@@H]1C[C@@H](c2ccco2)[C@H]1C=O  339 ± 9  -13 ± 2
C/C(=C\Br)[C@]1(N)O[C@H](C)O1 >> C/C(=C\Br)C(N)=O.CC=O  97 ± 3  -51 ± 3